Reactions found by calculation (gas phase, electronic energies; closed-shell steps only; machine-learned potential, ±0.8 kcal/mol)

C/N=C1\[SiH2][SiH2:1][N:2](C)[CH2:3]C1(C)P → C/N=C(\[SiH2][SiH3:1])C(C)(P)/[CH:3]=[N:2]/C (rearrangement): broken Si1–N2, C3–H4; formed Si1–H4; Ea = 81.2 kcal/mol   ΔE 27.2 kcal/mol